Easiest computed reactions found for O=[N+]([O-])CCl, by partner (gas phase, electronic energies; reactants and products apart; machine-learned potential, ±2 kJ/mol)

- methylborane → CBO[NH+]([O-])CCl (barrier 65 kJ/mol, reaction energy -157 kJ/mol)
- formonitrile oxide → [O-][N+]1(CCl)OC=NO1 (barrier 92 kJ/mol, reaction energy 9 kJ/mol)
- phosphine → ClCN1O[PH3]O1 (barrier 112 kJ/mol, reaction energy -27 kJ/mol)
- ethanol → CCO.[O-]/[N+](O)=C\Cl (barrier 141 kJ/mol, reaction energy 53 kJ/mol)
- silane → ON(CCl)O[SiH3] (barrier 141 kJ/mol, reaction energy -161 kJ/mol)
- water → O.[O-]/[N+](O)=C\Cl (barrier 157 kJ/mol, reaction energy 53 kJ/mol)
- hydrogen cyanide → ClCN1OC=NO1 (barrier 169 kJ/mol, reaction energy 95 kJ/mol)
- methanol → CO[N+]([O-])(O)CCl (barrier 173 kJ/mol, reaction energy 118 kJ/mol)
- boron trifluoride → FCCl.O=NOB(F)F (barrier 211 kJ/mol, reaction energy 44 kJ/mol)